Loss of methanol, calculated (gas phase, electronic energies; products apart; closed-shell steps only; machine-learned potential, ±3 kJ/mol)

barrier, reaction energy in kJ/mol
C=CC(C)(/C=C(/Br)NN)OC → C=C/C(C)=C/C(Br)=N/N.CO: 148, -17
C=C(Br)C(O)OC → C=C(Br)C=O.CO: 195, +54
COC(N)OCCCCF → CO.N=COCCCCF: 217, +48
CCNC(COC)OC → CCN/C=C\OC.CO: 229, +68
CON(CCCl)C1CC1 → CO.ClC/C=N\C1CC1: 232, -67
CCNC(COC)OC → CC/N=C/COC.CO: 241, +60
C=CC(N)(F)OC → C=CC(=N)F.CO: 243, +64
COC(C)([SiH3])CCS → C=C([SiH3])CCS.CO: 259, +52
C/C=C(/ON)C(C)OC → C=C/C(=C\C)ON.CO: 292, +64
CO/C(CS)=C(\C)O → CC(O)=C=CS.CO: 305, +121
CO[C@@H](C)[C@](C)(Cl)C(S)S → C=CC(C)(Cl)C(S)S.CO: 308, +83
CO[C@@H](C)[C@H]1N[C@@H]1C → C/C=C1/NC1C.CO: 343, +110